Easiest reactions found, calculated (electronic energies, gas phase; reactants and products apart; closed-shell steps only)

Reactions of C=CC(=N)OC.CN1OC1(C)O
- COC(=N)[C@@H](C)O[C@]1(C)ON1C: energy change -52 ± 4 kJ/mol, activation energy 232 ± 4 kJ/mol
- C=CC(=N)OC1(C)ON1C.CO: energy change +38 ± 4 kJ/mol, activation energy 255 ± 4 kJ/mol
- C=COC1(C)ON1C.COC=N: energy change +65 ± 4 kJ/mol, activation energy 465 ± 4 kJ/mol

Reactions of CC(O)CNBr.O=NC1=C=[NH+][C-]=N1
- C[C@@](O)(CNBr)[C@@H]1[NH+]=C=N/C1=N/[O-]: energy change -224 ± 9 kJ/mol, activation energy 159 ± 9 kJ/mol

Reactions of CN[C@@H](N)C[C@H](C)S
- CC(S)CC=N.CN: energy change +75 ± 2 kJ/mol, activation energy 247 ± 2 kJ/mol
- C/N=C\CC(C)S.N: energy change +60 ± 2 kJ/mol, activation energy 277 ± 2 kJ/mol
- C.CNC(N)CC=S: energy change +90 ± 2 kJ/mol, activation energy 381 ± 9 kJ/mol

Reactions of NC[Si@@H](CO)[C@@H](N)O
- NC[Si@H](O)[C@H](N)CO: energy change -174 ± 2 kJ/mol, activation energy 124 ± 2 kJ/mol
- N.NC[SiH](C=O)CO: energy change +69 ± 2 kJ/mol, activation energy 198 ± 2 kJ/mol
- N=C[SiH](CN)CO.O: energy change +60 ± 2 kJ/mol, activation energy 234 ± 2 kJ/mol
- C[Si@@](O)(CN)[C@@H](N)O: energy change -211 ± 2 kJ/mol, activation energy 254 ± 2 kJ/mol
- NC[Si-](CO)C([NH3+])O: energy change +160 ± 2 kJ/mol, activation energy 270 ± 2 kJ/mol
- N/C=[Si](\CN)CO.O: energy change +142 ± 2 kJ/mol, activation energy 271 ± 2 kJ/mol
- C=[Si](CN)C(N)O.O: energy change +128 ± 2 kJ/mol, activation energy 306 ± 2 kJ/mol

Reactions of CC[C@@H](F)[C@H](Cl)CO
- CC/C(F)=C\CO.Cl: energy change +83 ± 2 kJ/mol, activation energy 254 ± 2 kJ/mol
- C/C=C/C(Cl)CO.F: energy change +52 ± 2 kJ/mol, activation energy 259 ± 2 kJ/mol
- CCC(F)/C=C\O.Cl: energy change +61 ± 2 kJ/mol, activation energy 261 ± 2 kJ/mol
- CC/C=C(/Cl)CO.F: energy change +65 ± 2 kJ/mol, activation energy 263 ± 2 kJ/mol
- CCC(F)/C=C/O.Cl: energy change +64 ± 2 kJ/mol, activation energy 271 ± 2 kJ/mol
- C=C(Cl)C(F)CC.O: energy change +53 ± 2 kJ/mol, activation energy 298 ± 2 kJ/mol
- C=O.CCC(F)CCl: energy change +86 ± 2 kJ/mol, activation energy 414 ± 2 kJ/mol

Reactions of C=C(F)OC=S.CN1CNCO1
- CN1CN(C(C)(F)OC=S)CO1: energy change -127 ± 4 kJ/mol, activation energy 197 ± 4 kJ/mol
- CN1CN(CC(F)OC=S)CO1: energy change -91 ± 4 kJ/mol, activation energy 403 ± 4 kJ/mol